Calculated reaction path (gas phase, no zero-point energy; ±3 kJ/mol)

C[C@]1(SN)CC[C@@H]1/C=C\S → CCC(C)(/C=C/C=S)SN

Start (Å)
C -2.176 -0.153 0.288
C -0.851 -0.497 -0.374
S -1.162 -0.429 -2.151
N 0.377 -0.850 -2.757
C -0.221 -1.778 0.211
C 0.618 -0.886 1.148
C 0.367 0.296 0.168
C 0.188 1.685 0.674
C 1.175 2.473 1.112
S 2.882 2.094 1.211
H -2.918 -0.915 0.053
H -2.557 0.811 -0.050
H -2.059 -0.112 1.371
H 0.748 -0.112 -3.335
H 0.331 -1.705 -3.292
H 0.411 -2.269 -0.526
H -0.907 -2.498 0.654
H 1.653 -1.177 1.321
H 0.135 -0.713 2.108
H 1.143 0.263 -0.603
H -0.812 2.100 0.697
H 0.964 3.476 1.460
H 2.800 0.829 0.783

Saddle point (Å), 187 kJ/mol above the start
C -2.089 -0.191 0.301
C -0.766 -0.422 -0.410
S -1.180 -0.562 -2.175
N 0.361 -0.848 -2.840
C 0.037 -1.578 0.180
C 0.847 -0.845 1.257
C 0.279 0.625 -0.140
C 0.069 1.874 0.474
C 1.121 2.460 1.137
S 2.600 1.644 1.286
H -2.743 -1.048 0.152
H -2.596 0.698 -0.075
H -1.925 -0.065 1.371
H 0.628 -0.109 -3.473
H 0.392 -1.736 -3.318
H 0.720 -1.953 -0.581
H -0.568 -2.407 0.552
H 1.725 -1.414 1.570
H 0.256 -0.562 2.125
H 1.186 0.501 -0.724
H -0.935 2.247 0.630
H 0.961 3.356 1.725
H 1.751 0.274 1.151

Product (Å), -24 kJ/mol from the start
C -1.939 0.011 0.289
C -0.578 -0.278 -0.327
S -0.918 -0.330 -2.134
N 0.618 -0.711 -2.751
C -0.011 -1.627 0.129
C 0.326 -1.674 1.615
C 0.432 0.799 -0.111
C 0.256 1.936 0.581
C 1.294 2.943 0.746
S 2.800 2.924 0.127
H -2.615 -0.823 0.106
H -2.382 0.913 -0.132
H -1.847 0.147 1.366
H 0.973 0.024 -3.343
H 0.610 -1.587 -3.252
H 0.887 -1.825 -0.458
H -0.740 -2.400 -0.122
H 0.778 -2.630 1.873
H -0.563 -1.552 2.234
H 1.402 0.623 -0.566
H -0.692 2.148 1.059
H 1.008 3.792 1.361
H 1.032 -0.888 1.884

Changing bonds at start, saddle and product (Å; atoms numbered as listed): C6-C7 1.56, 2.10, 3.02; S10-H23 1.34, 1.62, 4.55; C6-H23 2.80, 1.44, 1.09